[R]C=CO with formic acid (addition): computed barriers for 8 substituents R (electronic energies, gas phase; relative to separate molecules; lowest routes found; from a machine-learned potential)

R = trimethylsilyl: C[Si](C)(C)/C=C/O.O=CO → C[Si](C)(C)CC(O)OC=O

| R | barrier (kJ/mol) | reaction energy (kJ/mol) |
|---|---|---|
| trimethylsilyl | 98 ± 3 | -67 ± 3 |
| H | 103 ± 1 | -96 ± 1 |
| dimethylphosphino | 104 ± 3 | -80 ± 3 |
| 2-oxopropyl | 118 ± 2 | -89 ± 2 |
| ethynyl | 120 ± 1 | -76 ± 1 |
| acetyl | 120 ± 2 | -72 ± 2 |
| hydroxymethyl | 120 ± 1 | -94 ± 1 |
| chloromethyl | 128 ± 2 | -87 ± 2 |